Computed reactant, transition state and product (gas phase, electronic energies; ±0.7 kcal/mol)

CC(=O)CC(=O)C(=O)CS → CC(=O)CC1(O)SCC1=O

Start (Å)
C -2.54 0.52 -1.31
C -1.82 -0.41 -0.38
O -2.20 -1.52 -0.10
C -0.51 0.12 0.22
O -0.18 1.27 0.04
C 0.29 -0.87 1.03
S -1.65 0.59 -2.89
C 1.52 -0.23 1.64
C 2.70 -0.01 0.72
O 1.54 0.09 2.80
H -3.53 0.11 -1.52
H -2.63 1.52 -0.90
H 0.55 -1.71 0.38
H -0.35 -1.27 1.82
H -0.70 1.43 -2.47
H 2.37 0.50 -0.18
H 3.10 -0.98 0.42
H 3.46 0.56 1.23

Saddle point (Å), 35.7 kcal/mol above the start
C -2.68 0.49 -1.26
C -1.84 -0.49 -0.48
O -2.15 -1.63 -0.19
C -0.50 0.03 -0.07
O -0.07 1.22 -0.30
C 0.28 -0.81 0.88
S -1.49 0.51 -2.63
C 1.47 -0.09 1.49
C 2.72 -0.01 0.66
O 1.39 0.37 2.60
H -3.64 0.04 -1.51
H -2.80 1.46 -0.78
H 0.56 -1.70 0.32
H -0.40 -1.15 1.67
H -0.52 1.48 -1.19
H 2.50 0.42 -0.32
H 3.11 -1.02 0.49
H 3.47 0.58 1.17

Product (Å), 3.4 kcal/mol from the start
C -2.16 -0.49 -1.28
C -2.11 0.02 0.14
O -2.99 0.39 0.86
C -0.62 0.36 0.26
O -0.33 1.50 0.98
C 0.25 -0.77 0.78
S -0.66 0.49 -1.62
C 1.74 -0.46 0.86
C 2.38 0.31 -0.26
O 2.38 -0.87 1.80
H -1.98 -1.56 -1.38
H -3.05 -0.19 -1.83
H 0.13 -1.64 0.14
H -0.07 -1.03 1.79
H -1.06 2.12 0.91
H 1.95 1.31 -0.31
H 2.19 -0.18 -1.21
H 3.45 0.38 -0.08

Changing bonds at start, saddle and product (Å; atoms numbered as listed): S7-H15 1.34, 1.98, 3.03; C4-S7 3.35, 2.79, 1.89; O5-H15 2.57, 1.03, 0.96